Calculated reactions, lowest barriers found (electronic energies, gas phase; products apart; from a machine-learned potential, ±2 kJ/mol)

reaction, barrier, reaction energy (kJ/mol)
C=CSC(C)C#N>>CC=C=NCC=S  160  120
C=CSC(C)C#N>>C=CC#N.CC=S  196  83
C=CSC(C)C#N>>CC1N=C1CC=S  240  148
C=CSC(C)C#N>>C=C=S.CC=C=N  252  193
C=CSC(C)C#N>>C=C.CC(=S)C#N  290  97
C=CSC(C)C#N>>CC1SC=CC1=N  298  -49